Calculated reactions, lowest barriers found (gas phase, no zero-point energy; products apart; closed-shell steps only; from a machine-learned potential)

Start: C=C/C=N/SC
  CSN1C=CC1   barrier 43.9 ± 0.4 kcal/mol, energy change 24.1 ± 0.4 kcal/mol  (ring closure (ring of 4))
  C=CC=N.C=S   barrier 58.4 ± 0.4 kcal/mol, energy change 21.9 ± 0.4 kcal/mol
  C=C=CNSC   barrier 73.1 ± 0.4 kcal/mol, energy change 23.4 ± 0.4 kcal/mol  ([1,3] hydrogen shift)

Start: N=C/C=C\C1CO1
  N=CC/C=C\C=O   barrier 53.9 ± 2.1 kcal/mol, energy change -21.6 ± 0.5 kcal/mol

Start: CS/C=C/C=N/S(C)=O
  CS/C=C/C#N.CSO   barrier 39.0 ± 0.6 kcal/mol, energy change 7.1 ± 0.6 kcal/mol
  [CH2-][S+](O)/N=C/C=C/SC   barrier 53.9 ± 0.6 kcal/mol, energy change 37.4 ± 0.6 kcal/mol  ([1,3] hydrogen shift)
  CS(=O)N/C=C\C1CS1   barrier 64.9 ± 0.6 kcal/mol, energy change 7.5 ± 0.6 kcal/mol
  CSC=C=CNS(C)=O   barrier 75.4 ± 0.6 kcal/mol, energy change 23.2 ± 0.6 kcal/mol  ([1,3] hydrogen shift)

Start: N=C/C=C\Cl
  ClC1C=CN1   barrier 56.2 ± 0.3 kcal/mol, energy change 19.8 ± 0.3 kcal/mol  (ring closure (ring of 4))
  N#C/C=C\Cl.[H][H]   barrier 105.7 ± 0.4 kcal/mol, energy change 19.2 ± 0.3 kcal/mol  (loss of hydrogen)

Start: N=C/C=C/CN
  NCC1C=CN1   barrier 48.1 ± 0.4 kcal/mol, energy change 20.1 ± 0.4 kcal/mol  (ring closure (ring of 4))
  N/C=C\C1CN1   barrier 53.8 ± 0.5 kcal/mol, energy change 12.7 ± 0.4 kcal/mol
  N=C[C@@H]1C[C@@H]1N   barrier 64.5 ± 0.5 kcal/mol, energy change 6.6 ± 0.4 kcal/mol
  N=C/C=[C-]/C[NH3+]   barrier 68.6 ± 0.4 kcal/mol, energy change 67.5 ± 0.4 kcal/mol  ([1,3] hydrogen shift)
  N=CCC1CN1   barrier 69.3 ± 0.4 kcal/mol, energy change 13.9 ± 0.4 kcal/mol
  NC=C=CCN   barrier 70.4 ± 0.4 kcal/mol, energy change 19.2 ± 0.4 kcal/mol  ([1,3] hydrogen shift)
  C=CC=C=N.N   barrier 88.0 ± 0.4 kcal/mol, energy change 20.3 ± 0.4 kcal/mol  (loss of ammonia)
  C#N.C=CCN   barrier 109.7 ± 0.4 kcal/mol, energy change 13.8 ± 0.4 kcal/mol  (loss of hydrogen cyanide)

Start: OB(O)/C=C\C=N\C(F)F
  OB1OC1/C=C\NC(F)F   barrier 41.0 ± 0.7 kcal/mol, energy change 37.1 ± 0.7 kcal/mol
  OB1C=CC(NC(F)F)O1   barrier 45.4 ± 0.7 kcal/mol, energy change -4.6 ± 0.7 kcal/mol
  OB(O)C=C=CNC(F)F   barrier 79.2 ± 0.7 kcal/mol, energy change 16.7 ± 0.7 kcal/mol  ([1,3] hydrogen shift)

Start: C#C/C=C/C=N\C=O
  C#CC1C=CN=CO1   barrier 26.1 ± 0.6 kcal/mol, energy change 2.0 ± 0.6 kcal/mol  (ring closure (ring of 6))
  C#CC/C=C\N=C=O   barrier 31.2 ± 0.6 kcal/mol, energy change -14.0 ± 0.6 kcal/mol  ([1,5] hydrogen shift)
  C#CC=C=C/N=C\O   barrier 41.3 ± 0.6 kcal/mol, energy change 20.9 ± 0.6 kcal/mol  ([1,5] hydrogen shift)
  C#C[C@@H]1C[C@H]1N=C=O   barrier 54.7 ± 0.6 kcal/mol, energy change -5.5 ± 0.6 kcal/mol
  C#CC1=CC1/N=C\O   barrier 61.3 ± 0.6 kcal/mol, energy change 38.1 ± 0.6 kcal/mol
  C#CC1C=CNC1=O   barrier 65.9 ± 2.1 kcal/mol, energy change -22.2 ± 0.6 kcal/mol

Start: C#CC/C=C/C=N
  C=C1CC1C=C=N   barrier 63.3 ± 0.5 kcal/mol, energy change 13.1 ± 0.5 kcal/mol
  C#C/C=C/C=C\N   barrier 64.7 ± 0.5 kcal/mol, energy change -4.0 ± 0.5 kcal/mol  ([1,5] hydrogen shift)
  N=CC1C=CC=C1   barrier 66.3 ± 0.5 kcal/mol, energy change -30.6 ± 0.5 kcal/mol